Isomers, calculated energies in kcal/mol (electronic energies, gas phase; best shapes found; machine-learned potential)

isomer,energy
CO[SiH]1C(=O)C=C1C,0.0
CO[Si]1=C(O)C=C1C,43.0 ± 0.6
CO[SiH]1C(C)=C=C1O,56.1 ± 0.6

isomer,energy
C#C[C@](C)(O)[C@@H]([SiH3])C(=N)CN,0.0
CC1=C=C[SiH2]C(CN)(NO)C1,27.9 ± 0.8
C#C/C(C)=C\C([SiH3])(CN)NO,39.4 ± 0.8
CC1=C=CONC([SiH3])(CN)C1,48.9 ± 0.8

isomer,energy
N[C@]1(O)O[C@H]1C(=O)C(=O)O,0.0
N[C@]1(O)O[C@@H]1C(=O)C(=O)O,1.9 ± 0.7
NC(=O)/C=C(\OO)C(=O)O,32.4 ± 0.7
NC1(O)C=C(C(=O)O)OO1,40.8 ± 0.7
N=C(O)/C=C(\OO)C(=O)O,45.1 ± 0.7

isomer,energy
CN(C=O)CN,0.0
CNC/N=C\O,12.9 ± 0.4
C/N=C/OCN,13.0 ± 0.4
CN1CNC1O,27.6 ± 0.4

isomer,energy
C=C1CS(=O)C1=O,0.0
C=C1CC12OOS2,101.4 ± 0.5
C=C1CC1([S-])[O+]=O,113.6 ± 2.1

isomer,energy
CC1CN(/C=N/N)BN1C,0.0
BN(C)C(C)/C=N/C=N/N,45.0 ± 0.7
BN(C)C(C)C/N=C/N=N,57.5 ± 0.7
BN(C)C(C)/C=N/[C-]=N/[NH3+],92.5 ± 0.7